Computed reactions, easiest found (gas phase, electronic energies; reactants and products apart; closed-shell steps only; ±0.03 eV)

reaction, barrier, reaction energy (eV)
COCCON.N=C[C@@H]1C[C@H]1F>>COCCON[C@@H](N)[C@@H]1C[C@H]1F,1.85,-0.76
C=C1C=C[C@@H](C)[C@@]1(N)O>>C=C1C=CC(C)C1=O.N,1.68,+0.19